Computed reactions, easiest found (gas phase, electronic energies; products apart; closed-shell steps only; from a machine-learned potential)

C=CCOC(C)CN
→ C=CC.CC(=O)CN: barrier 45 ± 1 kcal/mol   ΔE -2 ± 1 kcal/mol
→ CC1CNCCCO1: barrier 56 ± 1 kcal/mol   ΔE -12 ± 1 kcal/mol
→ C/C=C/N.C=CCO: barrier 71 ± 1 kcal/mol   ΔE +13 ± 1 kcal/mol
→ C=CCN.C=CCO: barrier 71 ± 1 kcal/mol   ΔE +20 ± 1 kcal/mol
→ C/C=C\N.C=CCO: barrier 73 ± 1 kcal/mol   ΔE +13 ± 1 kcal/mol
→ C=CCOC(=C)C.N: barrier 77 ± 1 kcal/mol   ΔE +9 ± 1 kcal/mol
→ C[C@@H]1CO[C@H](C)[C@@H]1N: barrier 87 ± 1 kcal/mol   ΔE -20 ± 1 kcal/mol

---

C#CC(P)/C(C)=C/C=C
→ C#CC(P)C(=C)/C=C\C: barrier 41 ± 1 kcal/mol   ΔE +4 ± 1 kcal/mol
→ C#C[C@@H]1P[C@]1(C)/C=C\C: barrier 47 ± 1 kcal/mol   ΔE -2 ± 1 kcal/mol
→ C[C@@]12C=CCC=C1[C@@H]2P: barrier 48 ± 1 kcal/mol   ΔE -4 ± 1 kcal/mol
→ C=C/C=C(\C)C1PC1=C: barrier 58 ± 2 kcal/mol   ΔE -10 ± 1 kcal/mol
→ C=C=C[C@@]1(C)C(=C)[C@H]1P: barrier 66 ± 1 kcal/mol   ΔE +16 ± 1 kcal/mol

---

CC(=C=N)CC(C)N
→ C=C(C)C=N.CC=N: barrier 59 ± 1 kcal/mol   ΔE +9 ± 1 kcal/mol
→ C[C@@H](N)C[C@]1(C)C=N1: barrier 67 ± 1 kcal/mol   ΔE +17 ± 1 kcal/mol
→ C/C=C/C(C)=C=N.N: barrier 71 ± 1 kcal/mol   ΔE +12 ± 1 kcal/mol

---

C=NC[SiH](C)C=O
→ C=[N+]([CH2-])[SiH](C)C=O: barrier 32 ± 1 kcal/mol   ΔE +20 ± 1 kcal/mol
→ C=NCO/C=[SiH]\C: barrier 47 ± 1 kcal/mol   ΔE +37 ± 1 kcal/mol
→ C[SiH]1CNCC1=O: barrier 54 ± 1 kcal/mol   ΔE -15 ± 1 kcal/mol
→ C[Si@@H]1C=NC[C@@H]1O: barrier 59 ± 1 kcal/mol   ΔE -10 ± 1 kcal/mol
→ C[SiH]1C=NCOC1: barrier 62 ± 1 kcal/mol   ΔE -6 ± 1 kcal/mol
→ C=NC/[Si](C)=C\O: barrier 63 ± 1 kcal/mol   ΔE +25 ± 1 kcal/mol
→ C[SiH]1CN=COC1: barrier 68 ± 1 kcal/mol   ΔE -13 ± 1 kcal/mol